Lowest calculated barriers found (electronic energies, gas phase; relative to separate molecules; ±0.8 kcal/mol)

reaction, barrier, reaction energy (kcal/mol)
BC1=C(C)NN1.CBC#COC>>BC1(/C(=C/BC)OC)NN=C1C  34.6  -35.2